Computed barriers and reaction energies (gas phase, no zero-point energy; products apart; closed-shell steps only; machine-learned potential)

reactant: C=CC(C(C(CC)=[O:4])=[CH2:3])[CH:1]=[O:2]
product: C=C[C@@H]1C2=C(CC)[O:4][C@@H:1]1[O:2][CH2:3]2
bonds: formed C1–O4, O2–C3
barrier: 247 ± 2 kJ/mol
reaction energy: 231 ± 2 kJ/mol

reactant: C=C(C(=O)CC)[CH:2](C=[CH2:1])[CH:3]=[O:4]
product: C=C(C(=O)CC)[C:2]1=C[CH2:1][O:4][CH2:3]1
bonds: broken C2–H5; formed C1–O4, C3–H5
barrier: 272 ± 9 kJ/mol
reaction energy: -6 ± 2 kJ/mol

reactant: CCC(=O)[C:3]([CH:2](C=O)C=[CH2:1])=[CH2:4]
product: CCC(=O)[C:3]#[CH:4].O=C/[CH:2]=C\[CH3:1]
bonds: broken C2–C3, C4–H5; formed C1–H5
barrier: 285 ± 2 kJ/mol
reaction energy: 159 ± 2 kJ/mol

reactant: C=C[CH:1](C=[O:2])C(=C)C(=O)CC
product: C=C/[C:1](=C/[OH:2])C(=C)C(=O)CC
bonds: broken C1–H3; formed O2–H3
barrier: 293 ± 2 kJ/mol
reaction energy: 0 ± 2 kJ/mol

reactant: C=C[CH:1]([CH:2]=O)[C:3](=C)C(=O)CC
product: C=C[CH:1]=[C:2]=O.C=[CH:3]C(=O)CC
bonds: broken C1–C3, C2–H4; formed C3–H4
barrier: 345 ± 2 kJ/mol
reaction energy: 89 ± 2 kJ/mol

reactant: C=C(C)[C@@H]1CC=C([C@H:1]([OH:2])[F:3])C1
product: C=C(C)C1CC=C([CH:1]=[O:2])C1.[FH:3]
bonds: broken C1–F3, O2–H4; formed F3–H4
barrier: 169 ± 3 kJ/mol
reaction energy: 29 ± 3 kJ/mol

reactant: C=C(C)[C@H:1]1C[CH:2]=C([C@@H](O)F)[CH2:3]1
product: C=C(C)[C@@H:1]1C[C@H:2]1C([C@@H](O)F)=[CH2:3]
bonds: broken C1–C3; formed C1–C2
barrier: 266 ± 9 kJ/mol
reaction energy: 97 ± 3 kJ/mol

reactant: O[C@H](F)[C:4]1=[CH:3]C[C@@H](C(=[CH2:1])[CH3:2])C1
product: O[C@H](F)[C@@:4]12C[C@@H](C[CH2:3]1)C(=[CH2:2])[CH2:1]2
bonds: broken C2–H5; formed C1–C4, C3–H5
barrier: 274 ± 3 kJ/mol
reaction energy: -52 ± 3 kJ/mol

reactant: C=C([C@H]1C[CH:2]=[C:3]([C@@H](O)F)C1)[CH3:1]
product: C=C1[C@H]2C[C@@H:2]([CH2:1]1)[C@H:3]([C@@H](O)F)C2
bonds: broken C1–H4; formed C1–C2, C3–H4
barrier: 280 ± 9 kJ/mol
reaction energy: -48 ± 3 kJ/mol

reactant: C=C(C)[C@H]1C[CH:1]=[C:2]([C@H:3](F)[OH:4])C1
product: C=C(C)[C@H]1C[CH2:1][C@@H:2]([C:3](F)=[O:4])C1
bonds: broken C3–H5, O4–H6; formed C1–H6, C2–H5
barrier: 294 ± 3 kJ/mol
reaction energy: -83 ± 3 kJ/mol

reactant: C[C:2](=[CH2:1])[C@H:3]1CC=C([C@@H](O)F)C1
product: C[C:2]#[CH:1].OC(F)C1=CC[CH2:3]C1
bonds: broken C1–H4, C2–C3; formed C3–H4
barrier: 501 ± 3 kJ/mol
reaction energy: 153 ± 3 kJ/mol

reactant: C[N:3](C(Br)=[S:4])[CH2:2]C=[CH2:1]
product: C/[N:3]=C(\Br)[S:4][CH2:1]C=[CH2:2]
bonds: broken C2–N3; formed C1–S4
barrier: 149 ± 2 kJ/mol
reaction energy: 6 ± 2 kJ/mol

reactant: C[N:3](C(Br)=[S:4])[CH2:2]C=[CH2:1]
product: C/[N:3]=C(/Br)[S:4][CH2:1]C=[CH2:2]
bonds: broken C2–N3; formed C1–S4
barrier: 157 ± 2 kJ/mol
reaction energy: 28 ± 2 kJ/mol

reactant: C=C[CH2:1]N(C)C(Br)=[S:2]
product: C=C[CH-:1]/[N+](C)=C(/Br)[SH:2]
bonds: broken C1–H3; formed S2–H3
barrier: 194 ± 3 kJ/mol
reaction energy: 168 ± 2 kJ/mol

reactant: S=C(Br)[N:3]([CH2:2]C=[CH2:1])[CH3:4]
product: C([CH3:1])=[CH2:2].S=C(Br)[N:3]=[CH2:4]
bonds: broken C2–N3, C4–H5; formed C1–H5
barrier: 261 ± 2 kJ/mol
reaction energy: 111 ± 2 kJ/mol

reactant: C=[CH:1][CH2:2][N:3](C)C(Br)=[S:4]
product: C/[N:3]=C(/Br)[SH:4].C=[C:1]=[CH2:2]
bonds: broken C1–H5, C2–N3; formed S4–H5
barrier: 293 ± 2 kJ/mol
reaction energy: 169 ± 2 kJ/mol

reactant: BrC([N:3](C[CH:2]=[CH2:1])[CH3:4])=[S:5]
product: BrC1=[N:3]C[CH:2]([CH3:4])[CH2:1][S:5]1
bonds: broken N3–C4; formed C1–S5, C2–C4
barrier: 348 ± 9 kJ/mol
reaction energy: -79 ± 2 kJ/mol

reactant: C[C:1]1=C=[C:2](N)C[CH:3]=C[O:4]1
product: C[C:1]#C[C@@:2]1(N)C[C@H:3]1C=[O:4]
bonds: broken C1–O4; formed C2–C3
barrier: 94 ± 3 kJ/mol
reaction energy: 1 ± 3 kJ/mol

reactant: CC1=[C:1]=C([NH2:2])CC=CO1
product: CC1=[CH:1]C(=[NH:2])CC=CO1
bonds: broken N2–H3; formed C1–H3
barrier: 155 ± 3 kJ/mol
reaction energy: -121 ± 3 kJ/mol

reactant: CC1=C=[C:1]([NH2:2])[CH2:3]C=CO1
product: CC(=C=[C:1]=[NH:2])O/C=C\[CH3:3]
bonds: broken C1–C3, N2–H4; formed C3–H4
barrier: 297 ± 3 kJ/mol
reaction energy: 34 ± 3 kJ/mol

reactant: CCO[P:1]1C[CH:2]([Cl:3])[CH2:4]1
product: CCO[P:1]1C[CH:2]1[CH2:4][Cl:3]
bonds: broken P1–C4, C2–Cl3; formed P1–C2, Cl3–C4
barrier: 204 ± 2 kJ/mol
reaction energy: 23 ± 2 kJ/mol

reactant: CCO[P:1]1[CH2:2][CH:3](Cl)[CH2:4]1
product: CCO[P:1]=[CH2:4].Cl[CH:3]=[CH2:2]
bonds: broken P1–C2, C3–C4
barrier: 268 ± 9 kJ/mol
reaction energy: 127 ± 2 kJ/mol

reactant: C[CH2:1][O:2][P:3]1CC(Cl)C1
product: C[CH:1]=[O:2].ClC1C[PH:3]C1
bonds: broken C1–H4, O2–P3; formed P3–H4
barrier: 324 ± 2 kJ/mol
reaction energy: 100 ± 2 kJ/mol

reactant: CCOP1[CH2:1][CH:2](Cl)[CH2:3]1
product: CCOP(/[CH:1]=[CH:2]/Cl)[CH3:3]
bonds: broken C1–H4, C2–C3; formed C3–H4
barrier: 336 ± 2 kJ/mol
reaction energy: 12 ± 2 kJ/mol

reactant: C=[C:1]1C(CO)=N[CH2:2]1
product: C=[C:1]=C(CO)N=[CH2:2]
bonds: broken C1–C2
barrier: 176 ± 2 kJ/mol
reaction energy: 50 ± 2 kJ/mol

reactant: C=C1C[N:1]=C1[CH2:2]O
product: C=C1C[NH:1]/C1=[CH:2]/O
bonds: broken C2–H3; formed N1–H3
barrier: 318 ± 2 kJ/mol
reaction energy: 22 ± 2 kJ/mol

reactant: C=[C:1]1CN=[C:2]1[CH2:3][OH:4]
product: C=[CH:1]C[N+]#[C-:2].[CH2:3]=[O:4]
bonds: broken C1–C2, C2–C3, O4–H5; formed C1–H5
barrier: 321 ± 2 kJ/mol
reaction energy: 71 ± 2 kJ/mol

reactant: O[CH2:4]C1=[N:3]C[C:2]1=[CH2:1]
product: O/[CH:4]=C1/[C:2]2([CH3:1])C[N:3]12
bonds: broken C4–H5; formed C1–H5, C2–N3
barrier: 368 ± 2 kJ/mol
reaction energy: 115 ± 2 kJ/mol

reactant: C=C1C([CH2:2][OH:3])=N[CH2:1]1
product: C=C1C(=[CH2:2])N=[CH:1]1.[OH2:3]
bonds: broken C1–H4, C2–O3; formed O3–H4
barrier: 382 ± 2 kJ/mol
reaction energy: 61 ± 2 kJ/mol

reactant: OCC1=N[CH2:2]C1=[CH2:1]
product: OCC1=N[CH:2]=C1[CH3:1]
bonds: broken C2–H3; formed C1–H3
barrier: 391 ± 2 kJ/mol
reaction energy: 131 ± 2 kJ/mol

reactant: CN(C#N)[C@H:3]1[C@@H:1](C)[O:2]1
product: CN(C#N)[CH2:3][C:1](C)=[O:2]
bonds: broken C1–H4, O2–C3; formed C3–H4
barrier: 220 ± 2 kJ/mol
reaction energy: -87 ± 2 kJ/mol

reactant: C[C@H]1[O:1][C@H:2]1N(C)C#N
product: CC([OH:1])[C:2]N(C)C#N
bonds: broken O1–C2, C2–H3; formed O1–H3
barrier: 252 ± 2 kJ/mol
reaction energy: 134 ± 2 kJ/mol

reactant: CN(C#N)[C@H:3]1[C@@H:1](C)[O:2]1
product: CN(C#N)[C:3]([CH2:1]C)=[O:2]
bonds: broken C1–O2, C3–H4; formed C1–H4
barrier: 256 ± 9 kJ/mol
reaction energy: -161 ± 2 kJ/mol

reactant: CCCCC(C)(CC[C:2]#[CH:3])[BH2:1]
product: CCCCC1(C)CC[CH:2]=[CH:3][BH:1]1
bonds: broken B1–H4; formed B1–C3, C2–H4
barrier: 149 ± 3 kJ/mol
reaction energy: -184 ± 3 kJ/mol

reactant: BC1=C[CH2:1][C:2](C)([Br:3])N1
product: Bc1c[cH:1][c:2](C)[nH]1.[BrH:3]
bonds: broken C1–H4, C2–Br3; formed Br3–H4
barrier: 55 ± 2 kJ/mol
reaction energy: -27 ± 2 kJ/mol

reactant: C[C:2]1([Br:3])CC=C([BH2:1])N1
product: C[C:2]1=[NH+]C([BH2-:1][Br:3])=CC1
bonds: broken C2–Br3; formed B1–Br3
barrier: 59 ± 3 kJ/mol
reaction energy: -56 ± 2 kJ/mol

reactant: BC1=CC[C:1]([CH3:2])([Br:3])N1
product: BC1=CC[C:1](=[CH2:2])N1.[BrH:3]
bonds: broken C1–Br3, C2–H4; formed Br3–H4
barrier: 90 ± 2 kJ/mol
reaction energy: 97 ± 2 kJ/mol

reactant: BC1=[CH:1][CH2:2][C:3](C)([Br:4])N1
product: [BH2-]=C1[NH+]=[C:3](C)[CH:2]([Br:4])[CH2:1]1
bonds: broken C2–H5, C3–Br4; formed C1–H5, C2–Br4
barrier: 171 ± 2 kJ/mol
reaction energy: 44 ± 2 kJ/mol

reactant: B[C:1]1=[CH:2]C[C:3](C)([Br:4])[NH:5]1
product: B[C@@H:1]1[C@@H:2]([Br:4])C[C:3](C)=[N:5]1
bonds: broken C3–Br4, N5–H6; formed C1–H6, C2–Br4
barrier: 334 ± 9 kJ/mol
reaction energy: 28 ± 2 kJ/mol

reactant: CN1[CH2:1][C:2]12[CH2:3][S:4]2
product: CN1[CH2:1][CH2:3][C:2]1=[S:4]
bonds: broken C1–C2, C3–S4; formed C1–C3
barrier: 192 ± 9 kJ/mol
reaction energy: -138 ± 2 kJ/mol

reactant: CN1C[C:1]12[CH2:2][S:3]2
product: CN1C/[C:1]1=[CH:2]/[SH:3]
bonds: broken C1–S3, C2–H4; formed S3–H4
barrier: 208 ± 2 kJ/mol
reaction energy: 17 ± 2 kJ/mol

reactant: CN1C[C:1]12[CH2:2][S:3]2
product: CN1C[CH:1]1[CH:2]=[S:3]
bonds: broken C1–S3, C2–H4; formed C1–H4
barrier: 229 ± 2 kJ/mol
reaction energy: -27 ± 2 kJ/mol

reactant: C1N([CH3:1])[C:2]12C[S:3]2
product: C1N2[CH2:1][C:2]12C[SH:3]
bonds: broken C1–H4, C2–S3; formed C1–C2, S3–H4
barrier: 299 ± 2 kJ/mol
reaction energy: 17 ± 2 kJ/mol

reactant: C[N:1]1C[C:2]12S[CH2:3]2
product: C[NH:1]C[C:2]1=[CH:3]S1
bonds: broken N1–C2, C3–H4; formed N1–H4
barrier: 319 ± 2 kJ/mol
reaction energy: 61 ± 2 kJ/mol

reactant: CC[C:1](N)([NH2:2])[CH2:3]/C(C)=[CH:4]\Cl
product: CC(=[CH2:3])[CH2:4]Cl.CC[C:1](N)=[NH:2]
bonds: broken C1–C3, N2–H5; formed C4–H5
barrier: 196 ± 3 kJ/mol
reaction energy: 44 ± 3 kJ/mol

reactant: CC[C:1](C/C(C)=C\Cl)([NH2:2])[NH2:3]
product: CC[C:1](C/C(C)=C\Cl)=[NH:2].[NH3:3]
bonds: broken C1–N3, N2–H4; formed N3–H4
barrier: 239 ± 3 kJ/mol
reaction energy: 46 ± 3 kJ/mol

reactant: CCC(N)(C/[C:2](C)=[CH:3]\Cl)[NH2:1]
product: CC[C@]1(N)C[C@:2](C)([CH2:3]Cl)[NH:1]1
bonds: broken N1–H4; formed N1–C2, C3–H4
barrier: 294 ± 3 kJ/mol
reaction energy: 18 ± 3 kJ/mol

reactant: C/C(=C/Cl)C[C:2](N)([CH2:1]C)[NH2:3]
product: C/C(=C/Cl)C/[C:2](N)=[CH:1]/C.[NH3:3]
bonds: broken C1–H4, C2–N3; formed N3–H4
barrier: 320 ± 3 kJ/mol
reaction energy: 56 ± 3 kJ/mol

reactant: C/C(=C/Cl)C[C:2](N)([CH2:1]C)[NH2:3]
product: C/C(=C/Cl)C[C:2](N)=[NH:3].C[CH3:1]
bonds: broken C1–C2, N3–H4; formed C1–H4
barrier: 368 ± 3 kJ/mol
reaction energy: 33 ± 3 kJ/mol

reactant: C1=N[CH2:2][CH:1]=C1
product: C1=C[CH2:1][CH:2]=N1
bonds: broken C2–H3; formed C1–H3
barrier: 118 ± 1 kJ/mol
reaction energy: 7 ± 1 kJ/mol

reactant: C1=C[CH2:1][N:2]=C1
product: c1c[cH:1][nH:2]c1
bonds: broken C1–H3; formed N2–H3
barrier: 142 ± 1 kJ/mol
reaction energy: -62 ± 1 kJ/mol

reactant: C1=[CH:1][CH:2]=NC1
product: C(C[N+]#[C-:2])=[CH2:1]
bonds: broken C1–C2, C2–H3; formed C1–H3
barrier: 358 ± 1 kJ/mol
reaction energy: 95 ± 2 kJ/mol